Loss of methane, calculated (gas phase, no zero-point energy; products apart; closed-shell steps only)

(barrier, reaction energy; kcal/mol)
- CCOC(C)(N)CS → C.CCOC(=N)CS: 96.8 ± 0.6, 5.7 ± 0.6
- CC(C)NC(C)(O)O → C.CC(C)NC(=O)O: 68.3 ± 0.6, -15.5 ± 0.6
- CC/N=C(\OC)C(C)Cl → C.C/C=N/C(=O)C(C)Cl: 65.8 ± 0.6, -5.0 ± 0.6
- CCOCC(C)(O)CC → C.CCOCC(=O)CC: 87.4 ± 0.4, 10.7 ± 0.4
- CCC(=S)CC(C)(CC)NS → C.CCC(=S)C/C(CC)=N/S: 105.3 ± 0.8, 9.1 ± 0.8
- CSC(C)SC → C.[CH2-][S+]1SC1C: 82.3 ± 2.0, 46.1 ± 0.4